Calculated relative energies of isomers, kJ/mol (gas phase, electronic energies; best shapes found; machine-learned potential)

| isomer | energy |
|---|---|
| N=CCCl | 0 |
| N/C=C/Cl | 10 ± 1 |
| [NH3+]/C=[C-]/Cl | 263 ± 1 |
| ClC1[CH-][NH2+]1 | 276 ± 1 |

| isomer | energy |
|---|---|
| CSP(F)SC(C)Cl | 0 |
| CC(Cl)SSP(C)F | 1 ± 2 |
| CP(F)SSCCCl | 11 ± 2 |
| CC(SCl)SP(C)F | 29 ± 2 |

| isomer | energy |
|---|---|
| C=C(C)CC(=O)/N=C/OC(F)(F)F | 0 |
| O=C(CC1CC1)/N=C/OC(F)(F)F | 34 ± 4 |
| O=C(C/N=C/OC(F)(F)F)C1CC1 | 56 ± 4 |
| [O-]C(=C\C1CC1)/[NH+]=C/OC(F)(F)F | 189 ± 4 |

| isomer | energy |
|---|---|
| C/C(Cl)=C\CO | 0 |
| CO/C=C/CCl | 31 ± 2 |
| ClCC1COC1 | 50 ± 2 |
| COC/C=C/Cl | 55 ± 2 |
| CO[C@@H]1C[C@H]1Cl | 83 ± 2 |

| isomer | energy |
|---|---|
| CC1=C=C=CSSN1 | 0 |
| C/C(C#CC=S)=[NH+]/[S-] | 14 ± 2 |
| CC1(C#CC=S)NS1 | 39 ± 2 |

| isomer | energy |
|---|---|
| CCC(N)(O)C(=O)NC | 0 |
| CCC(N)(O)/C(O)=N\C | 91 ± 3 |
| C[CH-]C([NH3+])(O)C(=O)NC | 304 ± 3 |